Isomers, calculated energies in kcal/mol (electronic energies, gas phase; best shapes found)

isomer,energy
O=C(Cl)CC(=O)N=S,0.0
O=C(Cl)CC12N=S1O2,0.1 ± 2.1
[O-]/C(Cl)=C\C12N[S+]1O2,9.6 ± 2.1
O=C(Cl)CC#[N+]S[O-],21.7 ± 2.1